[R]C=C=O with ozone ([3+2] cycloaddition): calculated barriers against R (electronic energies, gas phase; relative to separate molecules; lowest routes found)

R = ethyl: CCC=C=O.O=[O+][O-] → CCC1OOOC1=O

barrier, kJ/mol
CS(=O)(=O)C=C=O.O=[O+][O-] → CS(=O)(=O)C1OOOC1=O: 61 ± 5
COCC=C=O.O=[O+][O-] → COCC1OOOC1=O: 33 ± 3
CC=C=O.O=[O+][O-] → CC1OOOC1=O: 20 ± 1
O=C=CC(=O)O.O=[O+][O-] → O=C(O)C1OOOC1=O: 48 ± 2
N#CCC=C=O.O=[O+][O-] → N#CCC1OOOC1=O: 31 ± 3
O=C=Cc1ccc(Cl)cc1.O=[O+][O-] → O=C1OOOC1c1ccc(Cl)cc1: 18 ± 4
O=C=CS.O=[O+][O-] → O=C1OOOC1S: 36 ± 2
C=C=O.O=[O+][O-] → O=C1COOO1: 41 ± 1
CCC=C=O.O=[O+][O-] → CCC1OOOC1=O: 18 ± 1